Calculated relative energies of isomers, kcal/mol (gas phase, electronic energies; best shapes found)

| isomer | energy |
|---|---|
| CCN1C=CSC1 | 0.0 |
| CCC/N=C\C=S | 9.3 ± 0.5 |
| CCN1[C]CSC1 | 22.3 ± 0.5 |
| CC[N+]1=CSC[CH-]1 | 26.9 ± 0.5 |

---

| isomer | energy |
|---|---|
| C[C@H](N)[C@](Cl)(C#N)CO | 0.0 |
| N[C@H]1C[C@@]1(Cl)/C=N/CO | 29.2 ± 0.6 |
| CC(N)C(Cl)=C=NCO | 29.8 ± 0.6 |

---

| isomer | energy |
|---|---|
| CC[Si](CCF)(NC)OC | 0.0 |
| CC[C@@H](CF)[Si@H](NC)OC | 9.6 ± 0.7 |
| CC[Si@H](NC)[C@@H](CF)OC | 47.7 ± 0.7 |

---

| isomer | energy |
|---|---|
| C/C=C1\SC(=O)C[C@H](C)[C@H]1F | 0.0 |
| C/C=C1\SC(O)=C[C@H](C)[C@H]1F | 16.5 ± 0.8 |
| CCC(=S)[C@H](F)[C@@H](C)C=C=O | 28.2 ± 0.8 |
| C=CC(=S)[C@H](F)[C@@H](C)CC=O | 30.0 ± 0.8 |
| C/C=C(\S)[C@H](F)[C@@H](C)C=C=O | 30.5 ± 0.8 |

---

| isomer | energy |
|---|---|
| CC1CC2=[S+][BH-]2[SiH](Cl)N=C1S | 0.0 |
| B=C1S[C@]2(S)[C@@H](C)CN2[Si@@H]1Cl | 27.0 ± 0.8 |
| C[C@H]1C[N+]([Si@H](Cl)[BH-]=C=S)=C1S | 37.8 ± 0.8 |
| C=[N+](/C(S)=C/C)[SiH](Cl)[BH-]=C=S | 48.0 ± 0.8 |

---

| isomer | energy |
|---|---|
| C[C@H]1CCOC(=O)[C@@H]1C | 0.0 |
| C=CC(C)CC(=O)OC | 16.4 ± 0.4 |
| COC1=CC(C)CCO1 | 29.6 ± 0.4 |
| CO/C=C/C(C)CC=O | 39.1 ± 0.4 |